Calculated reactions, lowest barriers found (electronic energies, gas phase; products apart; closed-shell steps only; ±0.7 kcal/mol)

{
 "reactant": "CNOC(C#N)(CN)CS",
 "reactions_kcal_mol": [
  {
   "product": "C=N.N#CC(O)(CN)CS",
   "reaction_energy": -18.6,
   "barrier": 57.5
  },
  {
   "product": "C=S.CNOC(=C=N)CN",
   "reaction_energy": 60.1,
   "barrier": 59.9
  },
  {
   "product": "CNO.N#C/C(=C/S)CN",
   "reaction_energy": 15.0,
   "barrier": 76.0
  },
  {
   "product": "C=S.CNOC(C#N)CN",
   "reaction_energy": 29.7,
   "barrier": 110.3
  }
 ]
}